Calculated reactions (gas phase, no zero-point energy; relative to separate molecules; closed-shell steps only; machine-learned potential)

Start: CC(N)(N=S)OCCl
* C/C(N)=N/S.O=CCl, barrier 16.5 ± 2.1 kcal/mol
* CC1(OCCl)NN1S, barrier 50.1 ± 2.1 kcal/mol
* C=C(N)OCCl.N=S, barrier 52.4 ± 2.1 kcal/mol

* * *

Start: CN1[C@]2(C)O[C@@]12N=O
* C/N=C(\C)OC#[N+][O-], barrier 10.8 ± 0.6 kcal/mol
* [CH2-][N+]1=C(C)O/C1=N/O, barrier 26.2 ± 0.6 kcal/mol

* * *

Start: CNC(=O)C(C)OCSCO
* C/N=C(/O)C(C)OCSCO, barrier 47.3 ± 0.8 kcal/mol  ([1,3] hydrogen shift)
* C/C=C(/O)NC.O=CSCO, barrier 64.4 ± 0.8 kcal/mol
* CN/C(O)=C(/C)OCSCO, barrier 69.3 ± 0.8 kcal/mol  ([1,3] hydrogen shift)
* C=O.CNC(=O)C(C)SCO, barrier 80.9 ± 2.2 kcal/mol  (loss of formaldehyde)
* C=O.C=S.CC=O.CNC=O, barrier 81.4 ± 0.8 kcal/mol
* CCOCSCO.CN=C=O, barrier 87.3 ± 0.8 kcal/mol

* * *

Start: N#CC(=O)OC1=CN2NC=C12
* N#CC(=O)OC1=C(C=N)N=C1, barrier 14.2 ± 0.8 kcal/mol  (ring opening)
* N#CC(=O)OC1=C=CNN=C1, barrier 36.0 ± 2.1 kcal/mol  (ring opening)
* N#CC(=O)OC1=C2C=NN2C1, barrier 38.5 ± 0.8 kcal/mol  ([1,5] hydrogen shift)

* * *

Start: CC(N)CC=O.CC/C(Cl)=C\Cl
* CC[C@](Cl)(CCl)C[C@H](N)CC=O, barrier 94.6 ± 0.8 kcal/mol  (addition)

* * *

Start: NC(N)=C1CN1.SC1=NC1Cl
* NC(N)=C1C[NH2+]1.[S-]C1=NC1Cl, barrier -4.8 ± 0.8 kcal/mol  (hydrogen transfer between molecules)
* NC(N)([C@H]1CN1)[C@@]1(S)N=C1Cl, barrier 39.8 ± 2.2 kcal/mol  (addition)

* * *

Start: CNN1[C@H]2N[C@]21C
* CN[N-]C1[NH+]=C1C, barrier 12.0 ± 0.5 kcal/mol  (ring opening)

* * *

Start: O=C[C@H]1OC[C@]1(Cl)CBr
* O=C[C@@H]1C[C@@](Cl)(Br)CO1, barrier 57.4 ± 2.1 kcal/mol
* O/C=C/OC/C(Cl)=C/Br, barrier 63.8 ± 0.6 kcal/mol
* Cl.O=CC1OC=C1CBr, barrier 64.8 ± 0.7 kcal/mol  (loss of hydrogen chloride)
* Cl.O=CC1OC/C1=C\Br, barrier 65.0 ± 0.7 kcal/mol  (loss of hydrogen chloride)
* C=O.O=C/C=C(\Cl)CBr, barrier 67.8 ± 2.1 kcal/mol  (retro-[2+2] cycloaddition)
* O/C=C1/OCC1(Cl)CBr, barrier 69.6 ± 0.6 kcal/mol  ([1,3] hydrogen shift)

* * *

Start: O=CC1(F)C=CC1=O
* O=c1ccc(F)co1, barrier 19.4 ± 0.6 kcal/mol  ([1,3] shift of a group)
* O=C=CC1OC=C1F, barrier 45.8 ± 0.6 kcal/mol  ([2,6] sigmatropic shift)
* O=C=CCC(F)=C=O, barrier 64.1 ± 0.6 kcal/mol
* F.O=C=C1C=CC1=O, barrier 79.5 ± 0.6 kcal/mol  (loss of hydrogen fluoride)

* * *

Start: O=C=C(O)C(=O)O
* O=C=O.OC#CO, barrier 54.1 ± 0.3 kcal/mol  (loss of carbon dioxide)
* O=C=CO.O=C=O, barrier 58.0 ± 0.3 kcal/mol  (loss of carbon dioxide)

* * *

Start: C[SiH2]C1CC=CCO1
* C=CCCC(=O)[SiH2]C, barrier 59.5 ± 0.6 kcal/mol
* CC1CC=CCO[SiH2]1, barrier 68.4 ± 0.6 kcal/mol
* C/[SiH]=C/C/C=C\CO, barrier 72.1 ± 0.6 kcal/mol
* C[SiH2]/C=C/C=C\CO, barrier 72.6 ± 0.6 kcal/mol
* C[SiH2]/C=C\C=C/CO, barrier 75.0 ± 0.6 kcal/mol
* C=CCCO/C=[SiH]/C, barrier 79.2 ± 2.1 kcal/mol

* * *

Start: NC1CSNO1.NOC(O)C=O
* NO[C@H](O)[C@H](O)N[C@H]1CSNO1, barrier 31.6 ± 0.8 kcal/mol  (addition)
* NOCO.O=CNC1CSNO1, barrier 71.8 ± 0.8 kcal/mol